Isomers by computed energy, kcal/mol (electronic energies, gas phase; best shapes found; machine-learned potential, ±0.5 kcal/mol)

| isomer | energy |
|---|---|
| C=C1CNCC1(C)C | 0 |
| C=C(C)C(C)(C)C=N | 4 |
| CC1(C)CN[C@H]2C[C@H]21 | 11 |
| C=NCC(=C)C(C)C | 14 |
| CC1(C)CN2CC21C | 25 |
| CC1(C)[C@H]2NC[C@]21C | 28 |

---

| isomer | energy |
|---|---|
| C/C=C/C(C)=N | 0 |
| C/C=C\C(C)=N | 3 |
| C=C/C=C(\C)N | 3 |
| CC=C=C(C)N | 20 |
| C=C([NH3+])/[C-]=C\C | 80 |

---

| isomer | energy |
|---|---|
| CC(=N)C1OCCO1 | 0 |
| C=C(N)C1OCCO1 | 3 |
| C=COC(O)C(=C)N | 8 |
| C/C(N)=C\OCC=O | 10 |
| [CH-]=C([NH3+])C1OCCO1 | 68 |

---

| isomer | energy |
|---|---|
| CP(C)(=N)S | 0 |
| CP(C)NS | 16 |
| CP(C)[NH2+][S-] | 32 |
| C[PH](C)=[NH+][S-] | 37 |

---

| isomer | energy |
|---|---|
| CC(C)(C)C(N)=O | 0 |
| CC(C)(C)C(=N)O | 11 |
| CC(C)CC(=N)O | 11 |
| C=C(N)C(C)(C)O | 25 |
| CC1(C)CC1(N)O | 35 |

---

| isomer | energy |
|---|---|
| C[C@H]1N[C@](C)(CCl)CO1 | 0 |
| COC(C)N/C(C)=C\Cl | 17 |
| C=C([CH-]Cl)[NH2+]C(C)OC | 77 |